Reactions found by calculation (electronic energies, gas phase; relative to the pair in contact; products in contact; closed-shell steps only; from a machine-learned potential)

reactant: F[CH2:1]c1ccccc1.[OH-:2]
product: F[CH-:1]c1ccccc1.[OH2:2]
bonds: broken C1–H3; formed H3–O2
barrier: 8.4 ± 0.6 kcal/mol
reaction energy: 2.7 ± 0.6 kcal/mol

reactant: FCc1cccc[cH:1]1.[OH-:2]
product: FCc1cccc[c-:1]1.[OH2:2]
bonds: broken C1–H3; formed H3–O2
barrier: 8.5 ± 0.6 kcal/mol
reaction energy: 7.3 ± 0.6 kcal/mol

reactant: [OH-:3].c1ccc([CH2:1][F:2])cc1
product: [F-:2].c1ccc([CH2:1][OH:3])cc1
bonds: broken C1–F2; formed C1–O3
barrier: 16.7 ± 0.6 kcal/mol
reaction energy: -35.0 ± 0.6 kcal/mol

---

reactant: CC(=O)[CH2:2][c:1]1ccccc1.[Br-:3]
product: CC([O-])=[CH2:2].c1cc[c:1]([Br:3])cc1
bonds: broken C1–C2; formed C1–Br3
barrier: 73.4 ± 0.8 kcal/mol
reaction energy: 52.1 ± 0.8 kcal/mol

---

reactant: N#C[c:1]1[c-]c[cH:2]o1.[OH2:3]
product: N#C[C@H:1]1[C-]=C[C@H:2]([OH:3])O1
bonds: broken O3–H4; formed C1–H4, C2–O3
barrier: 64.8 ± 0.6 kcal/mol
reaction energy: 17.4 ± 0.6 kcal/mol

reactant: N#Cc1[c-][cH:1][cH:2]o1.[OH2:3]
product: N#CC1=[C-][CH2:1][CH:2]([OH:3])O1
bonds: broken O3–H4; formed C1–H4, C2–O3
barrier: 65.3 ± 0.6 kcal/mol
reaction energy: 12.3 ± 0.6 kcal/mol

reactant: [OH2:3].[c-]1ccoc1[C:1]#[N:2]
product: [c-]1ccoc1[C:1](=[NH:2])[OH:3]
bonds: broken O3–H4; formed C1–O3, N2–H4
barrier: 73.5 ± 0.6 kcal/mol
reaction energy: 4.9 ± 0.6 kcal/mol

reactant: N#C[c:1]1[c-]c[cH:2]o1.[OH2:3]
product: N#C[C:1]1([OH:3])[C-]=C[CH2:2]O1
bonds: broken O3–H4; formed C1–O3, C2–H4
barrier: 74.2 ± 0.6 kcal/mol
reaction energy: 20.2 ± 0.6 kcal/mol

---

reactant: CC(=O)Oc1cccc[cH:1]1.[OH-:2]
product: CC(=O)Oc1cccc[c-:1]1.[OH2:2]
bonds: broken C1–H3; formed H3–O2
barrier: 6.5 ± 0.5 kcal/mol
reaction energy: 3.9 ± 0.4 kcal/mol

reactant: CC(=O)Oc1ccc[cH:1]c1.[OH-:2]
product: CC(=O)Oc1ccc[c-:1]c1.[OH2:2]
bonds: broken C1–H3; formed H3–O2
barrier: 12.3 ± 0.5 kcal/mol
reaction energy: 10.7 ± 0.5 kcal/mol

reactant: CC(=O)Oc1cc[cH:1]cc1.[OH-:2]
product: CC(=O)Oc1cc[c-:1]cc1.[OH2:2]
bonds: broken C1–H3; formed H3–O2
barrier: 13.7 ± 0.5 kcal/mol
reaction energy: 12.3 ± 0.5 kcal/mol

---

reactant: CC#Cc1cc[cH:1]cc1.[OH-:2]
product: CC#Cc1cc[c-:1]cc1.[OH2:2]
bonds: broken C1–H3; formed H3–O2
barrier: 5.0 ± 0.5 kcal/mol
reaction energy: 3.6 ± 0.5 kcal/mol

reactant: CC#Cc1ccc[cH:1]c1.[OH-:2]
product: CC#Cc1ccc[c-:1]c1.[OH2:2]
bonds: broken C1–H3; formed H3–O2
barrier: 5.2 ± 0.4 kcal/mol
reaction energy: 3.8 ± 0.4 kcal/mol

reactant: CC#Cc1cccc[cH:1]1.[OH-:2]
product: CC#Cc1cccc[c-:1]1.[OH2:2]
bonds: broken C1–H3; formed H3–O2
barrier: 6.0 ± 0.4 kcal/mol
reaction energy: 3.4 ± 0.4 kcal/mol

reactant: CC#[C:1]c1ccccc1.[OH-:2]
product: C/[C-]=[C:1](/c1ccccc1)[OH:2]
bonds: formed C1–O2
barrier: 11.7 ± 0.4 kcal/mol
reaction energy: -6.8 ± 0.4 kcal/mol

---

reactant: [Br-].c1c[cH:1][cH:2][cH:3]c1
product: C1=C[C:3](=[CH2:2])[CH:1]=C1.[Br-]
bonds: broken C1–C2, C3–H4; formed C1–C3, C2–H4
barrier: 151.6 ± 0.5 kcal/mol
reaction energy: 30.4 ± 0.5 kcal/mol

---

reactant: O=[N+:4]=[O:3].OCc1c[cH:1]cc[cH:2]1
product: O=[N+:4]1[C@@H:1]2C=C[C@@H:2](C(CO)=C2)[O:3]1
bonds: formed C1–N4, C2–O3
barrier: 9.2 ± 0.8 kcal/mol
reaction energy: -0.6 ± 0.8 kcal/mol

reactant: O=[N+:3]=O.c1ccc([CH2:1][OH:2])cc1
product: O=[N+:3]([O-])[OH:2].c1ccc([CH2+:1])cc1
bonds: broken C1–O2; formed O2–N3
barrier: 11.7 ± 0.8 kcal/mol
reaction energy: 0.6 ± 0.8 kcal/mol

---

reactant: C[O+]=[CH2:3].F[CH:1](c1ccccc1)[F:2]
product: CO[CH2:3][F:2].F[CH+:1]c1ccccc1
bonds: broken C1–F2; formed F2–C3
barrier: 11.4 ± 0.8 kcal/mol
reaction energy: 3.6 ± 0.8 kcal/mol

reactant: FC(F)c1ccc[cH:1][cH:2]1.[O+](=[CH2:3])[CH3:4]
product: FC(F)C1=CC=C[CH:1]([CH2:3][O+]=[CH2:4])[CH2:2]1
bonds: broken C4–H5; formed C1–C3, C2–H5
barrier: 26.8 ± 0.9 kcal/mol
reaction energy: 15.7 ± 0.8 kcal/mol

reactant: FC(F)[c:2]1cccc[cH:1]1.[O+](=[CH2:3])[CH3:4]
product: FC(F)[C@@H:2]1C=CC=C[C@H:1]1[CH2:3][O+]=[CH2:4]
bonds: broken C4–H5; formed C1–C3, C2–H5
barrier: 28.3 ± 0.9 kcal/mol
reaction energy: 21.4 ± 0.8 kcal/mol